Loss of methylamine, calculated (electronic energies, gas phase; products apart; closed-shell steps only)

(barrier, reaction energy; kcal/mol)
CN[C@H](C)[C@]1(C#N)N[C@@H]1O>>C/C=C(/C#N)NC=O.CN  25.0 ± 0.7  -7.1 ± 0.7
CNC(C)/N=N\CC(C)C>>C/C=N/N=C/C(C)C.CN  40.1 ± 0.7  1.8 ± 0.7
CNC(C)(NC)C(C)ON>>C/N=C(\C)C(C)ON.CN  53.5 ± 0.7  13.2 ± 0.7
CNC(N)CCCl>>CN.N=CCCCl  54.1 ± 0.5  17.5 ± 0.5
C/C=C(/OCC)SNC>>C=CC(=S)OCC.CN  57.0 ± 2.1  -1.4 ± 0.6
COC(C)(ON)C(C)C>>CN.COC(=O)C(C)C  62.8 ± 2.1  -39.7 ± 0.6
CC(N=O)OCN>>CC(=O)N=O.CN  63.8 ± 0.6  11.8 ± 2.1
CN[C@H](C)[C@]1(C#N)N[C@@H]1O>>C=C[C@]1(C#N)N[C@@H]1O.CN  72.6 ± 0.7  28.2 ± 0.7
CCC(C)N(NC)[SiH2]CO>>CC/C(C)=N/[SiH2]CO.CN  76.0 ± 0.7  -9.3 ± 0.7
CC(=O)C(=S)C(O)CN>>CC(=O)C(=S)C=O.CN  96.2 ± 0.7  25.0 ± 0.6